Computed reactions, easiest found (gas phase, electronic energies; relative to separate molecules; products apart, ions in contact; closed-shell steps only)

Reactant: N#C/C=C/Cc1ccccc1.P
Product: N#CCC(P)Cc1ccccc1
Reaction energy: -22.6 ± 0.8 kcal/mol
Barrier: 47.1 ± 0.8 kcal/mol


Reactant: NC1=C(Cl)CCC1N
Product: N.NC1=C(Cl)CC=C1
Reaction energy: 15.5 ± 0.6 kcal/mol
Barrier: 71.5 ± 0.6 kcal/mol

Reactant: NC1=C(Cl)CCC1N
Product: N[C@]12N[C@H]1CC[C@@H]2Cl
Reaction energy: 22.1 ± 0.6 kcal/mol
Barrier: 71.7 ± 0.6 kcal/mol

Reactant: NC1=C(Cl)CCC1N
Product: NC1=CCCC1(N)Cl
Reaction energy: -1.1 ± 0.6 kcal/mol
Barrier: 77.3 ± 2.1 kcal/mol

Reactant: NC1=C(Cl)CCC1N
Product: NC1CC=CC1=[NH2+].[Cl-]
Reaction energy: 6.8 ± 0.6 kcal/mol
Barrier: 92.8 ± 0.6 kcal/mol

Reactant: NC1=C(Cl)CCC1N
Product: C=C(Cl)/C(N)=C(\C)N
Reaction energy: 15.4 ± 0.6 kcal/mol
Barrier: 95.9 ± 0.6 kcal/mol

Reactant: NC1=C(Cl)CCC1N
Product: CC/C(Cl)=C(/N)C=N
Reaction energy: 13.4 ± 0.6 kcal/mol
Barrier: 100.8 ± 0.6 kcal/mol


Reactant: C=P.N#C/C=C\F
Product: FC1C=C=NCP1
Reaction energy: 6.9 ± 0.5 kcal/mol
Barrier: 23.3 ± 0.5 kcal/mol

Reactant: C=P.N#C/C=C\F
Product: FC1C=C=NPC1
Reaction energy: -6.0 ± 0.5 kcal/mol
Barrier: 25.0 ± 0.5 kcal/mol

Reactant: C=P.N#C/C=C\F
Product: CPN=C=C=CF
Reaction energy: 2.1 ± 0.5 kcal/mol
Barrier: 32.4 ± 0.6 kcal/mol

Reactant: C=P.N#C/C=C\F
Product: C=PC(C#N)CF
Reaction energy: -27.0 ± 0.5 kcal/mol
Barrier: 36.6 ± 0.5 kcal/mol

Reactant: C=P.N#C/C=C\F
Product: FC=C=C=NCP
Reaction energy: 18.6 ± 0.5 kcal/mol
Barrier: 42.9 ± 0.5 kcal/mol

Reactant: C=P.N#C/C=C\F
Product: F/C=C\C12C[PH]1=N2
Reaction energy: -18.1 ± 0.5 kcal/mol
Barrier: 48.0 ± 0.5 kcal/mol

Reactant: C=P.N#C/C=C\F
Product: CP/C(C#N)=C/F
Reaction energy: -30.0 ± 0.5 kcal/mol
Barrier: 61.9 ± 0.5 kcal/mol